Calculated reactions (electronic energies, gas phase; closed-shell steps only; machine-learned potential)

reaction, barrier (kcal/mol)
COCCC(=O)Br -> Br.COCC=C=O | 43.1 ± 0.5
COCCC(=O)Br -> C=C.COC(=O)Br | 67.3 ± 0.5
COCCC(=O)Br -> COC/C=C(\O)Br | 79.0 ± 0.5
COCCC(=O)Br -> COCCBr.[C-]#[O+] | 81.5 ± 0.6
COCCC(=O)Br -> COCC(=O)CBr | 82.7 ± 0.7
O=C(Br)CCO -> Br.O=C1CCO1 | 33.5 ± 0.5
O=C(Br)CCO -> Br.O=C=CCO | 36.1 ± 0.4
O=C(Br)CCO -> C=C(O)Br.C=O | 47.4 ± 0.4
O=C(Br)CCO -> C=CC(=O)Br.O | 59.6 ± 0.4
O=C(Br)CCO -> OC1(Br)CCO1 | 60.2 ± 0.4
O=C(Br)CCO -> OC/C=C(/O)Br | 77.9 ± 0.4
O=C(Br)CCO -> OCCBr.[C-]#[O+] | 82.4 ± 0.5
O=C(Br)CS -> Br.O=C1CS1 | 38.2 ± 0.4
O=C(Br)CS -> Br.O=C=CS | 44.7 ± 0.4
O=C(Br)CS -> OC1(Br)CS1 | 47.2 ± 0.4
O=C(Br)CS -> O=C(S)CBr | 56.1 ± 0.4
O=C(Br)CS -> SCBr.[C-]#[O+] | 65.3 ± 0.7
O=C(Br)CS -> C=C=O.SBr | 72.3 ± 0.4
O=C(Br)CS -> O/C(Br)=C/S | 73.5 ± 0.4
C=C(C)CC(=O)Br -> Br.C=C(C)C=C=O | 41.2 ± 0.6
C=C(C)CC(=O)Br -> CC1(Br)CC(=O)C1 | 65.4 ± 0.5
C=C(C)CC(=O)Br -> C=C(C)CBr.[C-]#[O+] | 73.3 ± 2.1
C=C(C)CC(=O)Br -> C=C1CC(O)(Br)C1 | 73.3 ± 2.1
C=C(C)CC(=O)Br -> C=C(C)/C=C(/O)Br | 74.4 ± 0.5
C=C(C)CC(=O)Br -> C=C(C)/C=C(\O)Br | 77.2 ± 0.5
C=C(C)CC(=O)Br -> C#CC.C=C(O)Br | 77.4 ± 0.5
C=C(C)CC(=O)Br -> C=C(C)C(=O)CBr | 79.5 ± 0.7
CC(=O)CC(=O)Br -> Br.CC(=O)C=C=O | 40.4 ± 0.6
CC(=O)CC(=O)Br -> CC1(Br)CC(=O)O1 | 41.9 ± 0.5
CC(=O)CC(=O)Br -> C=C=O.CC(=O)Br | 44.0 ± 0.5
CC(=O)CC(=O)Br -> C/C(O)=C\C(=O)Br | 56.2 ± 0.5
CC(=O)CC(=O)Br -> C=C(C)OC(=O)Br | 58.0 ± 0.5
CC(=O)CC(=O)Br -> CC(=O)/C=C(\O)Br | 69.2 ± 0.5
CC(=O)CC(=O)Br -> C=C1CC(O)(Br)O1 | 72.4 ± 0.5
COCOCCC(=O)O -> C=CC(=O)O.COCO | 61.1 ± 0.4
COCOCCC(=O)O -> COC.O=CCC(=O)O | 74.0 ± 0.4
COCOCCC(=O)O -> COCOCC=C(O)O | 75.4 ± 0.4
COCOCCC(=O)O -> COCOCC=C=O.O | 75.6 ± 0.4
COCOCCC(=O)O -> CCOCOC.O=C=O | 75.6 ± 0.4
COCOCCC(=O)O -> C=O.COCCC(=O)O | 76.4 ± 0.4
COCOCCC(=O)O -> COC1OCCC1(O)O | 85.8 ± 0.4
COCOCCC(=O)O -> COCOC1CC1(O)O | 91.7 ± 0.4
COCOCCC(=O)O -> C.O=COCCC(=O)O | 101.3 ± 2.1
COCOCCC(=O)O -> COCOCCO.[C-]#[O+] | 114.5 ± 0.4
ClCCOCOCBr -> C=O.ClCCOCBr | 50.8 ± 0.6
ClCCOCOCBr -> C=COCOCBr.Cl | 65.5 ± 0.6
ClCCOCOCBr -> C=CCl.OCOCBr | 73.2 ± 0.6
FC(F)(F)OCOCOCc1ccncc1 -> C=C1C=CN=CC1.O=COCOC(F)(F)F | 60.0 ± 1.1
FC(F)(F)OCOCOCc1ccncc1 -> FC(F)F.O=COCOCc1ccncc1 | 107.7 ± 2.3
FC(F)(F)OCOCOCc1ccncc1 -> C=O.FC(F)F.O=COCc1ccncc1 | 109.6 ± 1.1
N#Cc1ccc(COCOCBr)cc1 -> C=C1C=CC(C#N)=CC1.O=COCBr | 62.9 ± 1.0
N#Cc1ccc(COCOCBr)cc1 -> N#CC1=C[C@H]2[C@@H](OCBr)OC[C@@H]2C=C1 | 121.1 ± 1.0
COCOCC#N -> C=C=N.COC=O | 61.7 ± 0.5
COCOCC#N -> C=[O+][CH-]C#N.CO | 71.1 ± 0.5
COCOCC#N -> COC1N[C]CO1 | 80.3 ± 0.5
COCOCC#N -> C=O.COCC#N | 80.3 ± 0.5
COCOCC#N -> C/N=C1/COCO1 | 90.5 ± 0.5
COCCOCOCC(=O)O -> C=C(O)O.COCCOC=O | 71.1 ± 0.5
COCCOCOCC(=O)O -> COCCOCOC.O=C=O | 83.0 ± 0.4
COCCOCOCC(=O)O -> COCC(=O)O.COCC=O | 91.7 ± 0.5
COCCOCOCC(=O)O -> C.O=CCOCOCC(=O)O | 93.4 ± 2.0
COCCOCOCC(=O)O -> COCCO.O=C1COCO1 | 95.5 ± 0.4
COCCOCOCC(=O)O -> CC(=O)O.COCCOC=O | 119.2 ± 2.0
CP(C)COCOCCO -> COCCO.CP(C)C=O | 77.0 ± 0.7
CP(C)COCOCCO -> C=COCOCP(C)C.O | 77.2 ± 0.7
CP(C)COCOCCO -> C=CO.CP(C)COCO | 78.8 ± 0.7
CP(C)COCOCCO -> COCP(C)C.O=CCO | 84.3 ± 0.7
CP(C)COCOCCO -> CP1CCOC1.OCCO | 84.6 ± 0.7
CP(C)COCOCCO -> CCO.CP(C)COC=O | 90.6 ± 0.7
CP(C)COCOCCO -> C=O.COCOCP(C)C | 108.2 ± 0.7